Computed reactions, easiest found (gas phase, no zero-point energy; reactants and products apart; closed-shell steps only)

# C=NP1CCOC1C
1. C=COC(C)/P=N\C; barrier 45.1 ± 0.7 kcal/mol   reaction energy 21.5 ± 0.6 kcal/mol
2. C=COCC/P=N/C; barrier 50.2 ± 0.6 kcal/mol   reaction energy 20.7 ± 0.6 kcal/mol
3. C=CP(CCO)N=C; barrier 67.4 ± 0.6 kcal/mol   reaction energy 12.4 ± 0.6 kcal/mol
4. C=CP(N=C)C(C)O; barrier 72.3 ± 0.6 kcal/mol   reaction energy 10.0 ± 0.6 kcal/mol

* * *

# C=NC(C)C(C)(C)O
1. C/C=N/C.CC(C)=O; barrier 48.7 ± 0.6 kcal/mol   reaction energy 9.7 ± 0.6 kcal/mol
2. C/C=N\C.CC(C)=O; barrier 50.6 ± 0.6 kcal/mol   reaction energy 13.3 ± 0.6 kcal/mol
3. C/C=N\C.C=C(C)O; barrier 60.5 ± 0.6 kcal/mol   reaction energy 24.3 ± 0.6 kcal/mol
4. C=[NH+][C-](C)C(C)(C)O; barrier 69.8 ± 0.6 kcal/mol   reaction energy 29.5 ± 0.6 kcal/mol
5. C=NC(C)C(=C)C.O; barrier 73.2 ± 0.6 kcal/mol   reaction energy 17.7 ± 0.6 kcal/mol
6. C.C=NC(C)C(C)=O; barrier 87.2 ± 0.6 kcal/mol   reaction energy 10.6 ± 0.6 kcal/mol
7. C=NCC.CC(C)=O; barrier 90.0 ± 0.6 kcal/mol   reaction energy 13.7 ± 0.6 kcal/mol
8. C[C@H]1NCC[C@]1(C)O; barrier 100.0 ± 0.6 kcal/mol   reaction energy -10.1 ± 0.6 kcal/mol

* * *

# C=N[C@]1(C)C[C@]1(C)N
1. C/N=C(/C)CC(C)=N; barrier 27.0 ± 0.6 kcal/mol   reaction energy -16.5 ± 0.6 kcal/mol
2. C/N=C(C)\C=C(\C)N; barrier 42.6 ± 2.1 kcal/mol   reaction energy -17.4 ± 0.6 kcal/mol
3. CC1=NCCC1(C)N; barrier 45.5 ± 0.6 kcal/mol   reaction energy -31.7 ± 0.6 kcal/mol
4. C=NC(C)(C)C(C)=N; barrier 58.8 ± 0.6 kcal/mol   reaction energy -12.3 ± 0.6 kcal/mol
5. C[C@]12C[C@@]1(C)NCN2; barrier 60.2 ± 0.6 kcal/mol   reaction energy -5.2 ± 0.6 kcal/mol

* * *

# C[C@H]1C/C(=C\N)[C@H]1[SiH3]
1. CC(C)/C=C(\[SiH3])C=N; barrier 86.6 ± 0.6 kcal/mol   reaction energy -11.5 ± 0.6 kcal/mol
2. CC1C[SiH2]/C(=C/N)C1; barrier 86.9 ± 2.1 kcal/mol   reaction energy -30.1 ± 0.6 kcal/mol

* * *

# C/N=C(\C)NS.CO/C(N)=C/N
1. CN[C@](C)(NS)[C@@H](N)C(=N)OC; barrier 21.1 ± 0.8 kcal/mol   reaction energy -20.4 ± 0.8 kcal/mol
2. CN[C@](C)(NS)[C@](N)(C=N)OC; barrier 30.8 ± 0.9 kcal/mol   reaction energy -11.2 ± 0.8 kcal/mol
3. C=N[C@](C)(NS)[C@@](N)(CN)OC; barrier 39.4 ± 0.8 kcal/mol   reaction energy -8.8 ± 0.8 kcal/mol
4. CNC(C)(NS)N/C=C(\N)OC; barrier 45.9 ± 0.8 kcal/mol   reaction energy -11.6 ± 0.8 kcal/mol

* * *

# CSN1C(=O)[C@H]2S[C@]21S
1. CSN1C(=O)C(S)C1=S; barrier 15.9 ± 0.6 kcal/mol   reaction energy -19.5 ± 0.6 kcal/mol
2. CS[n+]1c([O-])csc1S; barrier 34.4 ± 0.6 kcal/mol   reaction energy -14.0 ± 0.7 kcal/mol

* * *

# C[C@H]1OC(=S)[C@H]2C[C@@]12O
1. CC1OC([S-])=CCC1=[OH+]; barrier 47.2 ± 2.1 kcal/mol   reaction energy 44.9 ± 2.1 kcal/mol
2. CC1=C(O)CC=C(S)O1; barrier 60.7 ± 0.6 kcal/mol   reaction energy 0.7 ± 0.6 kcal/mol
3. C[C@H]1C(=O)[C@@H](C)OC1=S; barrier 70.2 ± 0.7 kcal/mol   reaction energy -19.4 ± 0.6 kcal/mol
4. CC1OC(=S)CCC1=O; barrier 70.2 ± 0.6 kcal/mol   reaction energy -16.5 ± 0.6 kcal/mol
5. C[C@H]1OC(S)=C2C[C@]21O; barrier 70.6 ± 0.6 kcal/mol   reaction energy 46.4 ± 0.6 kcal/mol
6. CC(=O)[C@]1(O)C[C@@H]1C=S; barrier 86.8 ± 0.6 kcal/mol   reaction energy 9.3 ± 0.6 kcal/mol

* * *

# C=C(N)C(C)(O)S
1. C=C(N)C(C)=S.O; barrier 35.3 ± 0.5 kcal/mol   reaction energy 7.3 ± 0.5 kcal/mol
2. C[C@]1(N)S[C@]1(C)O; barrier 39.0 ± 0.5 kcal/mol   reaction energy -2.9 ± 0.5 kcal/mol
3. C=C(N)C(C)=O.S; barrier 41.6 ± 0.5 kcal/mol   reaction energy 5.0 ± 0.5 kcal/mol
4. CC(=N)C(C)(O)S; barrier 70.5 ± 0.5 kcal/mol   reaction energy -3.6 ± 0.5 kcal/mol
5. C=C(N)C(=C)S.O; barrier 74.6 ± 0.5 kcal/mol   reaction energy 14.2 ± 0.5 kcal/mol
6. C=C(N)C(O)CS; barrier 81.5 ± 0.5 kcal/mol   reaction energy 0.8 ± 0.5 kcal/mol